Lowest calculated barriers found (gas phase, electronic energies; reactants and products apart)

reaction, barrier, reaction energy (kcal/mol)
C#CC#CNC.C=C1PC1C=S>>CNC1=C=C=C[C@@]2(C1)P[C@@H]2C=S,28.3 ± 0.8,-20.1 ± 0.8
C#CC#CNC.C=C1PC1C=S>>C=C=C=C(NC)P1C(=C)C1C=S,31.2 ± 2.2,-38.8 ± 0.8
C=N[C@@H](O)C[C@@H](C)N>>C=N.CC(N)CC=O,46.4 ± 0.6,13.8 ± 0.6
C=N[C@@H](O)C[C@@H](C)N>>C=NC(C)O.CC=N,101.1 ± 0.6,16.7 ± 0.6
C=CCNCS.NC(O)=C=C=S>>C=CCNCS.N=C(O)C=C=S,49.8 ± 0.8,-6.6 ± 0.8
C/N=N\C.CC1=CCNN1>>CNN(C)C1CNN=C1C,19.6 ± 0.7,-29.9 ± 0.7
C/N=N\C.CC1=CCNN1>>C=NN(C)C1(C)CCNN1,34.1 ± 0.7,-24.7 ± 0.7